Isomers, calculated energies in kJ/mol (gas phase, electronic energies; best shapes found; from a machine-learned potential, ±2 kJ/mol)

C=C(COC(C)=O)OC < COC1=COC(C)(O)C1 < C=C1OCC(C)(OC)O1 < C=C(O)OCC(=C)OC
0, 37, 41, 112

C=C(CC(F)CC)OCN < C[C@@H]1[C@@H](F)C[C@@]1(C)OCN < C=C[C@@H](F)C[C@@H](C)OCN
0, 24, 35

CCC(C)C(=O)CCO < CC/C(C)=C(\O)CCO < CC[C@@H]1C[C@@]1(O)CCO
0, 36, 90

C=C1OC(=N)C(C)C1=O < CCC1=NCC(=C=O)O1 < C/C=C1/NCC(=C=O)O1 < C=C[C@@]12NC[C@]1(C=O)O2
0, 95, 164, 222